Calculated reaction path (gas phase, no zero-point energy; ±0.6 kcal/mol)

C=CC(S)C(=C)C=O → C=C[C@H]1S[C@@H](O)C1=C

Start (Å)
C -1.49 1.47 -1.42
C -0.32 1.13 -0.89
C -0.07 0.63 0.51
S -1.54 0.48 1.57
C 0.73 -0.65 0.50
C 1.99 -0.72 0.95
C 0.15 -1.89 -0.05
O -0.97 -1.98 -0.49
H -1.54 1.83 -2.43
H -2.41 1.38 -0.86
H 0.59 1.23 -1.48
H 0.53 1.38 1.03
H -2.14 -0.47 0.84
H 2.50 0.14 1.37
H 2.54 -1.65 0.92
H 0.82 -2.76 -0.02

Saddle point (Å), 40.0 kcal/mol above the start
C -1.54 1.57 -1.25
C -0.33 1.27 -0.80
C -0.02 0.70 0.56
S -1.41 0.11 1.57
C 0.74 -0.59 0.52
C 2.02 -0.78 0.95
C -0.00 -1.75 0.15
O -1.08 -1.83 -0.58
H -1.68 1.99 -2.24
H -2.42 1.40 -0.64
H 0.54 1.46 -1.42
H 0.57 1.43 1.12
H -1.58 -0.99 -0.46
H 2.63 0.05 1.25
H 2.43 -1.78 1.06
H 0.48 -2.71 0.28

Product (Å), 5.7 kcal/mol from the start
C -1.15 2.10 -0.98
C -0.09 1.72 -0.27
C -0.08 0.63 0.76
S -1.64 -0.30 1.06
C 0.62 -0.66 0.39
C 1.67 -0.88 -0.39
C -0.38 -1.66 0.92
O -0.69 -2.75 0.12
H -1.08 2.89 -1.70
H -2.11 1.61 -0.86
H 0.86 2.22 -0.40
H 0.28 1.03 1.71
H -0.89 -2.41 -0.76
H 2.24 -0.06 -0.80
H 1.97 -1.89 -0.63
H -0.15 -2.05 1.91

Bond lengths, start to saddle to product (Å; atoms in order): S4-H13 1.34, 2.31, 2.88; S4-C7 3.33, 2.73, 1.86; O8-H13 2.34, 0.99, 0.96


NC(=S)C[N+](=O)[O-] → N=C(S)C[N+](=O)[O-] ([1,3] hydrogen shift)

Start (Å)
C -0.16 -0.19 -0.87
C 0.59 -0.77 0.32
S 0.98 -2.36 0.31
N 0.92 0.10 1.28
N -1.14 0.87 -0.50
O -0.69 1.92 -0.04
O -2.32 0.64 -0.68
H 0.55 0.28 -1.54
H -0.71 -0.97 -1.37
H 0.67 1.07 1.22
H 1.43 -0.25 2.07

Saddle point (Å), 41.0 kcal/mol above the start
C -0.23 -0.17 -0.85
C 0.56 -0.58 0.36
S 1.27 -2.13 0.51
N 0.84 0.11 1.41
N -1.11 1.01 -0.60
O -0.57 2.02 -0.17
O -2.29 0.89 -0.84
H 0.46 0.12 -1.64
H -0.87 -0.97 -1.19
H 0.55 1.09 1.48
H 1.51 -1.06 1.75

Product (Å), 13.5 kcal/mol from the start
C -0.15 -0.10 -0.81
C 0.52 -0.41 0.52
S 1.08 -2.08 0.55
N 0.72 0.37 1.50
N -1.11 1.02 -0.66
O -0.64 2.13 -0.44
O -2.30 0.76 -0.74
H 0.60 0.22 -1.53
H -0.71 -0.95 -1.18
H 0.37 1.30 1.30
H 1.73 -1.94 1.71

Bond lengths, start to saddle to product (Å; atoms in order): N4-H11 1.00, 1.39, 2.52; S3-H11 2.79, 1.66, 1.34


C/C(N)=C(\F)CSN → C=C(F)C(C)(N)SN ([1,3] shift of a group)

Start (Å)
C -0.01 -1.93 -1.94
C 0.23 -0.89 -0.89
N 1.37 -1.06 -0.09
C -0.54 0.20 -0.75
F -1.63 0.36 -1.54
C -0.32 1.29 0.24
S -0.85 0.70 1.88
N -0.45 1.94 2.95
H -0.21 -2.89 -1.47
H -0.85 -1.66 -2.56
H 0.88 -2.03 -2.56
H 1.69 -2.01 -0.08
H 1.23 -0.75 0.87
H -0.91 2.16 -0.05
H 0.73 1.55 0.29
H 0.54 2.13 2.99
H -0.97 2.79 2.78

Saddle point (Å), 33.7 kcal/mol above the start
C -0.36 -1.77 -1.25
C 0.40 -0.57 -0.79
N 1.66 -0.81 -0.27
C 0.03 0.72 -1.17
F -1.12 0.81 -1.88
C 0.53 1.89 -0.67
S -0.68 0.73 1.30
N -1.30 0.60 2.83
H -0.35 -2.53 -0.47
H -1.38 -1.51 -1.49
H 0.12 -2.19 -2.14
H 1.71 -1.67 0.25
H 2.04 -0.04 0.27
H 0.06 2.83 -0.93
H 1.49 1.93 -0.19
H -0.69 0.53 3.63
H -2.23 0.93 3.03

Product (Å), 0.1 kcal/mol from the start
C -0.60 -1.22 -0.80
C -0.03 0.01 -0.12
N 1.30 -0.29 0.35
C 0.01 1.17 -1.06
F -1.23 1.58 -1.41
C 1.07 1.79 -1.56
S -1.17 0.53 1.26
N -0.88 -0.79 2.30
H -0.73 -2.02 -0.07
H -1.57 -1.00 -1.24
H 0.08 -1.56 -1.58
H 1.24 -1.08 0.99
H 1.66 0.49 0.88
H 0.95 2.61 -2.24
H 2.06 1.45 -1.29
H -0.50 -0.48 3.18
H -1.73 -1.31 2.47

Bond lengths, start to saddle to product (Å; atoms in order): C6-S7 1.83, 2.59, 3.82; C2-S7 3.37, 2.68, 1.87